[1,4] hydrogen shift, calculated (gas phase, electronic energies; closed-shell steps only; from a machine-learned potential)

barrier, reaction energy in kJ/mol
C=NC1=C(F)CC=C1SC>>C=NC1=C(F)CC[C-]1[S+]=C  323 ± 9  126 ± 3
NCOC=C=S>>[NH2+]=CO/C=C/[S-]  127 ± 2  63 ± 2
CC(=N)C(=S)S>>CC(=[NH2+])C(=S)[S-]  38 ± 2  18 ± 2
C=C=C(C)N1C=CN1>>C=C/C(C)=[N+]1/C=C[N-]1  152 ± 2  -9 ± 2
OCC1C[C+]1C1CC1>>[OH2+]CC1C=C1C1CC1  98 ± 1  87 ± 1
CC(F)SC(=S)C(=O)NO>>CC(F)/[S+]=C(S)\C([O-])=N\O  138 ± 3  124 ± 3
CN/C=C(\C)N>>C=[NH+][CH-]C(C)N  319 ± 2  120 ± 2
CC1=CCC(BN)C1=O>>CC1=C([O-])C(B=[NH2+])CC1  293 ± 3  272 ± 9
N=C=CN=O>>N#C/C=[NH+]/[O-]  167 ± 2  -99 ± 2
C=NOC(C)OC#CO>>C=NO/C(C)=[O+]/[C-]=C/O  205 ± 3  82 ± 3